Easiest reactions found, calculated (gas phase, electronic energies; reactants and products apart; closed-shell steps only; ±0.6 kcal/mol)

Start: CCN1CCCCN1

| product | reaction energy (kcal/mol) | barrier (kcal/mol) | kind |
|---|---|---|---|
| CC[NH+]1CCC[CH-]N1 | 70.4 | 72.3 | hydrogen shift |
| C=NN(CC)CCC | 12.2 | 114.7 |  |

---

Start: C[C@@H](O)/C(=N/O)[C@@H](C)Cl

| product | reaction energy (kcal/mol) | barrier (kcal/mol) | kind |
|---|---|---|---|
| C/C=C(/N=O)C(C)O.Cl | 29.0 | 39.7 | loss of hydrogen chloride |
| C=C/C(=N\O)C(C)O.Cl | 15.5 | 56.0 | loss of hydrogen chloride |
| C[C@@H](Cl)[C@]1(NO)O[C@@H]1C | 18.7 | 59.0 |  |
| C=C/C(=N/O)C(C)Cl.O | 13.2 | 69.4 | loss of water |
| C/C=C(/N=O)C(C)Cl.O | 24.5 | 82.4 | loss of water |
| C.CC(O)/C(=C/Cl)N=O | 37.6 | 87.2 | loss of methane |

---

Start: CC(O)C(=O)S.CN(C)SCO

| product | reaction energy (kcal/mol) | barrier (kcal/mol) | kind |
|---|---|---|---|
| CC(O)C(O)=S.CN(C)SCO | 1.7 | 19.1 | hydrogen shift, carried by another molecule |
| C[C@@H](O)[C@](O)(S)OCSN(C)C | -5.3 | 37.5 | addition |